[1,3] shift of a group: 15 computed examples (electronic energies, gas phase; closed-shell steps only)

(barrier, reaction energy; kJ/mol)
- CC(=O)C[SiH](O)CCl → C=C(C)O[SiH](O)CCl: 110 ± 2, -43 ± 2
- C#C[C@@]1(N)O[C@H]1C → CC1OC=C=C1N: 180 ± 2, -5 ± 2
- CC(=O)C(Br)N=N → CC(=O)/C=N\NBr: 181 ± 2, +57 ± 2
- BrC=C=C1CO1 → C#CC1(Br)CO1: 185 ± 2, -29 ± 2
- CCC(=S)NOCO → CCC(=N)SOCO: 198 ± 9, -82 ± 2
- C=CC#CC(F)(Br)N=O → C=CC(Br)=C=C(F)N=O: 199 ± 9, -9 ± 3
- ClC1=CC=NCNN1 → N=C(Cl)C1C=NCN1: 223 ± 9, -101 ± 2
- NC(=C=O)C1=NCC1 → NC1=C=NCCC1=O: 223 ± 3, +20 ± 3
- CC1(C=O)CC=CS1 → C[C@@]1(C=O)C[C@@H]1C=S: 248 ± 2, +91 ± 2
- C#CC(C)F → CC=C=CF: 278 ± 1, +9 ± 1
- C=NOC(=O)CSC → CSCC(=O)CN=O: 285 ± 2, +84 ± 2
- CN1PNCC1=O → C/N=C1/CNPO1: 297 ± 2, +46 ± 2
- C=C=C(SC)C(C)(C)C → C=C(C)C(=S)C(C)(C)C: 306 ± 3, -57 ± 3
- CN1PNCC1=O → COC1=NPNC1: 341 ± 2, +69 ± 2
- CN1C(=O)NCC1F → COC1=NC(F)CN1: 343 ± 2, +101 ± 2